Computed reactions and barriers (gas phase, electronic energies; relative to separate molecules; products apart, ions in contact; closed-shell steps only)

Br[C:3]1=N[CH2:4]NC1.N=COC[CH:2]=[CH2:1] → N=COC[CH2:2][CH2:1][C:3]1(Br)CN[CH:4]=N1 (addition): broken C4–H5; formed C1–C3, C2–H5; Ea = 35.2 ± 0.8 kcal/mol; ΔE = -37.3 ± 0.8 kcal/mol

Br[C:3]1=N[CH2:4]NC1.N=COC[CH:2]=[CH2:1] → N=COC[C@H:2]([CH3:1])[C@@:3]1(Br)CN[CH:4]=N1 (addition): broken C4–H5; formed C1–H5, C2–C3; Ea = 36.4 ± 0.8 kcal/mol; ΔE = -38.0 ± 0.9 kcal/mol

BrC1=NC[NH:3]C1.C=CC[O:1][CH:2]=N → C=CC[OH:1].N=[CH:2][N:3]1CN=C(Br)C1 (exchange): broken O1–C2, N3–H4; formed O1–H4, C2–N3; Ea = 40.7 ± 0.8 kcal/mol; ΔE = -2.0 ± 0.8 kcal/mol


C[NH:1]/C(=C\[CH:2](N)[F:3])ON → C/[N:1]=C(/C=[CH:2]\N)ON.[FH:3] (loss of hydrogen fluoride): broken N1–H4, C2–F3; formed F3–H4; Ea = 15.5 ± 0.6 kcal/mol; ΔE = 2.6 ± 0.6 kcal/mol

CN/[C:1](=C\C(N)F)[O:2]N → C[NH+]=[C:1]=CC(N)F.N[O-:2] (dissociation): broken C1–O2; Ea = 77.0 ± 2.1 kcal/mol; ΔE = 71.6 ± 2.1 kcal/mol


C1C[C:1]2=C(O1)[PH:2]2.CC1(O)C[O:3]N1 → CC1(O)C[O+:3]([C:1]2=C([PH-:2])OCC2)N1 (two become one): broken C1–P2; formed C1–O3; Ea = 15.5 ± 0.8 kcal/mol; ΔE = 7.7 ± 0.9 kcal/mol

C1C[C:1]2=C(O1)[PH:2]2.CC1(O)CO[NH:3]1 → C[C@]1(O)CO[N:3]1[C@@H:1]1CCOC1=[PH:2] (two become one): broken C1–P2, N3–H4; formed C1–N3, C1–H4; Ea = 16.9 ± 2.2 kcal/mol; ΔE = -65.4 ± 0.8 kcal/mol


C[C@@]1(F)[C@@H:2]([CH3:1])[C@@:3]12C=[CH:4]CC2 → CC(F)([CH:2]=[CH2:1])[C:3]1=C[CH2:4]CC1 (rearrangement): broken C1–H5, C2–C3; formed C4–H5; Ea = 50.8 ± 0.7 kcal/mol; ΔE = -7.1 ± 0.7 kcal/mol

C[C@@H]1[C@:1](F)([CH3:2])[C@:3]12C=[CH:4]CC2 → CC([C:1](F)=[CH2:2])[C:3]1=C[CH2:4]CC1 (rearrangement): broken C1–C3, C2–H5; formed C4–H5; Ea = 52.1 ± 0.7 kcal/mol; ΔE = -7.5 ± 0.7 kcal/mol

C[C@@]1(F)[C@@H:1](C)[C@@:2]12C=C[CH2:3]C2 → CC(F)([CH2:1]C)[C:2]1=CC=[CH:3]C1 (rearrangement): broken C1–C2, C3–H4; formed C1–H4; Ea = 55.4 ± 0.7 kcal/mol; ΔE = -15.0 ± 0.7 kcal/mol

C[C@@H]1[C@@:1](C)(F)[C@:2]12C=C[CH2:3]C2 → C[C@H]([C@@H:1](C)F)[C:2]1=CC=[CH:3]C1 (rearrangement): broken C1–C2, C3–H4; formed C1–H4; Ea = 59.8 ± 0.7 kcal/mol; ΔE = -12.8 ± 0.7 kcal/mol

C[C@H]1[C@@]2(C=CCC2)[C@:1]1([CH3:2])[F:3] → C[C@H]1[C@@]2(C=CCC2)[C:1]1=[CH2:2].[FH:3] (loss of hydrogen fluoride): broken C1–F3, C2–H4; formed F3–H4; Ea = 65.9 ± 0.7 kcal/mol; ΔE = 25.1 ± 0.7 kcal/mol


CCC(C)([C:2]#[C:1]C)[C:3]#C[NH2:4] → CCC1(C)/[C:2](=[CH:1]\C)[C:3]1=C=[NH:4] (rearrangement): broken N4–H5; formed C1–H5, C2–C3; Ea = 46.2 ± 0.7 kcal/mol; ΔE = -3.2 ± 0.7 kcal/mol

CC#C[C:1](C)(C#[C:2]N)[CH2:3][CH3:4] → CC#C[C:1](C)=C=[CH:2]N.[CH2:3]=[CH2:4] (loss of ethylene): broken C1–C3, C4–H5; formed C2–H5; Ea = 56.6 ± 0.7 kcal/mol; ΔE = 20.8 ± 0.7 kcal/mol

C[C:1]#C[C:2](C)(C#CN)[CH2:3][CH3:4] → C[CH:1]=C=[C:2](C)C#CN.[CH2:3]=[CH2:4] (loss of ethylene): broken C2–C3, C4–H5; formed C1–H5; Ea = 59.0 ± 0.7 kcal/mol; ΔE = 24.8 ± 0.7 kcal/mol

CC#CC(C)(CC)[C:1]#C[NH2:2] → CC#CC(C)(CC)[CH:1]=C=[NH:2] (rearrangement): broken N2–H3; formed C1–H3; Ea = 74.8 ± 0.7 kcal/mol; ΔE = -12.2 ± 0.7 kcal/mol

CC(C[CH3:4])([C:2]#[C:1]C)[C:3]#CN → C[C@]12C[CH2:4][C@@H:1](C)[C:2]1=[C:3]2[C]N (rearrangement): broken C4–H5; formed C1–C4, C1–H5, C2–C3; Ea = 76.4 ± 0.8 kcal/mol; ΔE = 18.7 ± 0.7 kcal/mol


CC1([C@@H]2[NH:1][C@H:2]2[NH2:3])CC1 → CC1(C([NH2:1])[CH:2]=[NH:3])CC1 (rearrangement): broken N1–C2, N3–H4; formed N1–H4; Ea = 49.7 ± 0.6 kcal/mol; ΔE = -11.8 ± 0.6 kcal/mol

CC1([C@@H]2[NH:1][C@H:2]2[NH2:3])CC1 → CC1(C2[N:1]=[CH:2]2)CC1.[NH3:3] (loss of ammonia): broken N1–H4, C2–N3; formed N3–H4; Ea = 58.6 ± 0.6 kcal/mol; ΔE = 26.3 ± 0.6 kcal/mol

CC1([C@H:1]2[C@H](N)[NH:2]2)CC1 → CC1([C-:1]2C(N)[NH2+:2]2)CC1 ([1,2] hydrogen shift): broken C1–H3; formed N2–H3; Ea = 64.9 ± 0.6 kcal/mol; ΔE = 47.8 ± 0.6 kcal/mol

C[C:1]1([C@H:2]2[C@H](N)[NH:3]2)C[CH2:4]1 → C[C@:1]12C[CH2:4][C@H:2]1[C@H](N)[NH:3]2 (rearrangement): broken C1–C4, C2–N3; formed C1–N3, C2–C4; Ea = 93.6 ± 2.1 kcal/mol; ΔE = -6.5 ± 0.6 kcal/mol


O=C1CS/[C:2](=N\[CH3:1])C(Br)=[C:4]=[CH:3]1 → O=C1CS[C:2]2(N=[CH2:1])C(Br)=[C:4]2[CH2:3]1 (rearrangement): broken C1–H5; formed C2–C4, C3–H5; Ea = 59.0 ± 0.8 kcal/mol; ΔE = 16.2 ± 0.8 kcal/mol

C/N=[C:1]1/C(Br)=[C:4]=CC(=O)[CH2:3][S:2]1 → CN=[C:1]=C(Br)/[CH:4]=C/C(=O)[CH:3]=[S:2] (rearrangement): broken C1–S2, C3–H5; formed C4–H5; Ea = 62.2 ± 0.8 kcal/mol; ΔE = 4.9 ± 0.8 kcal/mol

C/N=C1\S[CH2:1]C(=[O:2])C=C=C1Br → C/N=C1\S[CH:1]=C([OH:2])C=C=C1Br ([1,3] hydrogen shift): broken C1–H3; formed O2–H3; Ea = 64.2 ± 0.8 kcal/mol; ΔE = 10.7 ± 0.8 kcal/mol

C/N=C1\SCC(=[O:1])[CH:2]=C=C1Br → C/N=C1\SCC([OH:1])=[C:2]=C=C1Br ([1,3] hydrogen shift): broken C2–H3; formed O1–H3; Ea = 68.7 ± 0.8 kcal/mol; ΔE = 30.4 ± 0.8 kcal/mol

O=C1C=[C:2]=C(Br)/C(=N/[CH3:1])SC1 → O=C1C=[CH:2]C(Br)=C(N=[CH2:1])SC1 ([1,5] hydrogen shift): broken C1–H3; formed C2–H3; Ea = 80.5 ± 0.8 kcal/mol; ΔE = -19.8 ± 0.8 kcal/mol


CC[C@@H:1]1[CH2:2][C@:3]1(N=[O:4])OC → CC[C:1](=[CH2:2])/[C:3](=N\[OH:4])OC (rearrangement): broken C1–H5, C2–C3; formed O4–H5; Ea = 36.9 ± 0.6 kcal/mol; ΔE = -24.6 ± 0.6 kcal/mol